Calculated relative energies of isomers, kcal/mol (gas phase, electronic energies; best shapes found)

isomer,energy
O=C(O)CC(=O)OCCO,0.0
O=C(O)CC1(O)OCCO1,4.7 ± 0.4
O=C(C=C(O)O)OCCO,10.8 ± 0.4

isomer,energy
C/C=C/C(F)(S)CO,0.0
CCC(OC)C(F)=S,5.7 ± 0.6
CC[C@H]1OC[C@@]1(F)S,10.9 ± 0.6

isomer,energy
CO/C(=C\N)C(=O)C(C)O,0.0
COC1=C(O)C(C)(O)NC1,2.5 ± 0.7
CO/C(CN)=C(\O)C(C)=O,4.7 ± 0.7
CO[C@]1([C@H](O)C(C)=O)CN1,17.9 ± 0.7
CO[C@]1(CN)C(=O)[C@]1(C)O,42.0 ± 0.7

isomer,energy
S[C@H]1N[C@@H]2N=CC=N[C@@H]2O1,0.0
OC1C=NC=CN1NC=S,13.6 ± 0.7
S[C@H]1NN2C=CN=C[C@H]2O1,20.1 ± 0.7
[S-][C@H]1[NH2+]N2C=CN=C[C@H]2O1,46.7 ± 0.7

isomer,energy
CN/C=C(/Cl)C(=N)F,0.0
C/N=C/C(Cl)=C(\N)F,4.8 ± 0.6
C/N=C/C(Cl)C(=N)F,5.6 ± 0.6

isomer,energy
CC1(CC#N)C(N)S1=S,0.0
C[C@]12CC1=NSS[C@H]2N,25.2 ± 0.6
CC1(C=N)C/C1=N/SS,28.2 ± 0.7
C[C@]1([C@H](N)[S-])CC1=[N+]=S,68.6 ± 2.1

isomer,energy
N=C1SC=CC1(F)F,0.0
C#CC(F)(F)C(N)=S,28.3 ± 0.6
NC(=S)C(F)=C=CF,31.2 ± 0.6
C#CC(F)(F)C(=N)S,39.2 ± 0.6
NC1(F)SC=C=C1F,64.6 ± 0.6
NC12SC=C1C2(F)F,77.5 ± 0.6

isomer,energy
CCC1(F)N=CCC(C)(C)O1,0.0
CCC(=O)/N=C\CC(C)(C)F,1.6 ± 0.8
CC/C(F)=N\C=C/C(C)(C)O,15.6 ± 0.8
C=C(C)C/C=N\C(O)(F)CC,16.4 ± 0.8
C/C=C(F)/N=C\CC(C)(C)O,23.1 ± 0.8
C/C=C(F)\N=C/CC(C)(C)O,23.7 ± 0.8

isomer,energy
CC(=O)COC(=O)CC(=O)O,0.0
CC1(O)CO/C(=C\C(=O)O)O1,13.2 ± 0.5
CC1=COC(O)(CC(=O)O)O1,15.9 ± 0.5
CC1=COC(=O)CC(O)(O)O1,21.2 ± 0.4

isomer,energy
CO/C(SC)=C(\N)O,0.0
CO/C(SC)=C(\[NH3+])[O-],25.0 ± 0.6
CO/C([SH+]C)=C(\N)[O-],30.2 ± 0.6
CO/C(SC)=C(\[NH-])[OH2+],62.0 ± 0.6